Calculated start, saddle point and product (gas phase, electronic energies; ±0.6 kcal/mol)

C[C@@H]1C[C@H](C)SCP1 → C=P[C@H](C)C[C@H](C)S

21
reactant, positions in Å
C -1.646 2.078 0.139
C -0.722 1.009 -0.441
C -0.520 -0.122 0.562
C 0.281 -1.316 0.061
C 0.259 -2.452 1.073
S 2.024 -0.922 -0.242
C 1.848 0.368 -1.489
P 0.823 1.834 -1.041
H -2.600 1.640 0.433
H -1.840 2.871 -0.582
H -1.199 2.530 1.026
H -1.192 0.599 -1.342
H -1.510 -0.492 0.857
H -0.044 0.270 1.466
H -0.143 -1.666 -0.885
H 0.704 -2.132 2.015
H -0.770 -2.757 1.267
H 0.813 -3.316 0.708
H 1.449 -0.056 -2.413
H 2.857 0.717 -1.708
H 1.398 2.053 0.233

21
transition state, 59 kcal/mol above the reactant
C -1.700 2.128 -0.052
C -0.719 1.070 -0.542
C -0.598 -0.023 0.516
C 0.282 -1.216 0.170
C 0.323 -2.246 1.287
S 2.011 -0.757 -0.215
C 1.728 0.413 -1.626
P 0.896 1.913 -0.965
H -2.664 1.686 0.210
H -1.863 2.886 -0.816
H -1.306 2.628 0.835
H -1.123 0.617 -1.456
H -1.589 -0.446 0.727
H -0.236 0.424 1.447
H -0.055 -1.682 -0.759
H 0.721 -1.807 2.202
H -0.692 -2.586 1.493
H 0.934 -3.107 1.020
H 1.193 -0.182 -2.373
H 2.729 0.629 -1.998
H 1.997 0.391 0.593

21
product, 23 kcal/mol relative to the reactant
C -1.618 1.576 -0.750
C -0.412 0.637 -0.671
C -0.403 -0.085 0.678
C 0.387 -1.388 0.736
C 0.183 -2.100 2.064
S 2.155 -1.181 0.360
C 1.199 1.739 -2.603
P 1.122 1.659 -0.948
H -2.544 1.025 -0.575
H -1.677 2.059 -1.723
H -1.548 2.361 0.006
H -0.479 -0.103 -1.473
H -1.436 -0.333 0.939
H -0.043 0.590 1.463
H 0.045 -2.035 -0.075
H 0.551 -1.485 2.885
H -0.878 -2.289 2.232
H 0.717 -3.047 2.085
H 0.537 1.203 -3.273
H 1.975 2.333 -3.069
H 2.437 -0.397 1.409

Bond lengths, start to saddle to product (Å; atoms in order): S6–C7 1.80, 1.86, 4.27; P8–H21 1.42, 2.44, 3.39; S6–H21 3.08, 1.40, 1.34


C=C=CC(Br)CCC → Br.C#C/C=C\CCC (loss of hydrogen bromide)

19
reactant, positions in Å
C -0.635 1.304 -2.589
C 0.306 1.148 -1.698
C 1.247 0.980 -0.802
C 1.383 -0.246 0.041
Br 2.973 -1.235 -0.599
C 0.192 -1.185 0.046
C -1.042 -0.599 0.733
C -0.834 -0.301 2.212
H -0.493 0.977 -3.610
H -1.576 1.773 -2.330
H 1.994 1.755 -0.670
H 1.677 0.029 1.050
H 0.485 -2.102 0.558
H -0.044 -1.454 -0.984
H -1.853 -1.322 0.624
H -1.361 0.304 0.214
H -0.105 0.495 2.368
H -0.478 -1.187 2.742
H -1.765 0.016 2.679

19
transition state, 45 kcal/mol above the reactant
C -0.093 0.720 -2.940
C 0.124 1.324 -1.846
C 0.851 1.353 -0.686
C 0.912 0.153 -0.007
Br 2.137 -1.369 -2.174
C -0.174 -0.862 0.093
C -1.182 -0.453 1.180
C -0.563 -0.269 2.558
H 0.815 -0.075 -2.923
H -0.845 0.692 -3.706
H 1.594 2.122 -0.529
H 1.758 0.027 0.659
H 0.270 -1.826 0.332
H -0.689 -0.963 -0.858
H -1.950 -1.226 1.220
H -1.676 0.470 0.869
H 0.150 0.556 2.571
H -0.036 -1.171 2.874
H -1.329 -0.051 3.300

19
product, 15 kcal/mol relative to the reactant
C -0.351 1.135 -3.108
C 0.238 1.235 -2.056
C 0.963 1.366 -0.834
C 0.856 0.509 0.191
Br 1.925 -1.994 -2.934
C -0.045 -0.680 0.237
C -1.163 -0.532 1.275
C -0.657 -0.425 2.707
H 1.187 -0.778 -2.938
H -0.881 1.059 -4.025
H 1.637 2.210 -0.766
H 1.464 0.707 1.065
H 0.550 -1.566 0.478
H -0.482 -0.845 -0.748
H -1.825 -1.395 1.189
H -1.760 0.347 1.025
H -0.045 0.464 2.850
H -0.053 -1.294 2.970
H -1.486 -0.369 3.410

Changing bonds at start, saddle and product (Å; atoms numbered as listed): C1–H9 1.08, 1.21, 2.46; C4–Br5 1.98, 2.92, 4.14; Br5–H9 5.10, 2.00, 1.42